Calculated relative energies of isomers, kcal/mol (gas phase, electronic energies; best shapes found; ±0.6 kcal/mol)

CC(=S)C(C)(N)CN=N < C=C1SNNCC1(C)N < C=NNS/C(C)=C(/C)N
0.0, 0.4, 5.5

---

C=C/C(=C/N)OCC(C)=O < C=C=C1OC[C@@](C)(O)[C@@H]1N < C=C/C(=C\N)OCC(=C)O < CC#COCC(C)(O)C=N
0.0, 13.9, 15.6, 35.0

---

C/C(C(N)=O)=C(\N)CS < CC1=C(N)CSC1(N)O < C/C(=C(/N)O)C1(N)CS1
0.0, 7.8, 24.4

---

CC/C(CCN)=C(\C)C(=O)F < CC[C@@H]1C[C@@H](N)[C@]1(C)C(=O)F < C/C=C(CCN)/C(C)=C(/O)F
0.0, 1.7, 23.3

---

C=C([C@H](C)/C=N/N)[C@@H](C)O < C=C(/C(C)=C/NN)C(C)O < C[C@@H]1[C@@H](N=N)[C@@]1(C)[C@@H](C)O
0.0, 6.4, 9.5

---

C=C1CC(=N)CC1(C)N < C=C(CC(C)=N)C(C)=N < C=C(N)CC(=C)C(C)=N < C=CCC(=N)CC(C)=N
0.0, 6.4, 8.8, 10.8

---

C[C@@H](C=O)[C@H](N)C=C=N < CC1COC(N)=C=C1N < C[C@@H](C=O)[C@H](N)C#CN < C/C=C\OC(N)=C=CN < C/C(=C\O)C(N)C#CN
0.0, 7.5, 11.3, 19.2, 19.8

---

COP1CCNO1 < C=CP(OC)ON < CO/P=C\CNO
0.0, 19.9, 36.2

---

CB1ONCC(C=O)CS1 < CB1SCC(CNO)=C1O < CB1SCC(CNO)C1=O
0.0, 19.3, 22.5

---

C=C(CO)/C(F)=N/C < C/C(CO)=C(/F)C=N < C=C(CO)C(=N)CF < C=C(CO)C1(F)CN1 < C=[NH+][C-](F)C(=C)CO
0.0, 5.1, 7.4, 22.5, 38.4